Reactions found by calculation (electronic energies, gas phase; relative to separate molecules)

CC(C)(C)[CH:2]=[O:3].O=C1CSC1=[NH:1] → CC(C)(C)[CH:2](/[N:1]=C1/SCC1=O)[OH:3] (addition): broken N1–H4; formed N1–C2, H4–O3; Ea = 33.9 ± 0.8 kcal/mol, ΔE = -13.5 ± 0.8 kcal/mol

CC(C)(C)[CH:3]=[O:4].N=[C:1]1SC[C:2]1=O → CC(C)(C)[CH:3]1[C:1](=N)SC[C:2](=O)[O:4]1 (two become one): broken C1–C2; formed C1–C3, C2–O4; Ea = 47.8 ± 0.8 kcal/mol, ΔE = -32.4 ± 0.8 kcal/mol

C1SC(=[NH:1])C1=[O:2].CC(C)(C)[CH:3]=O → CC(C)(C)[C:3](=O)[NH:1]C1=C([OH:2])CS1 (addition): broken C3–H4; formed N1–C3, O2–H4; Ea = 49.6 ± 2.2 kcal/mol, ΔE = -23.4 ± 0.8 kcal/mol